Computed reactions and barriers (electronic energies, gas phase; reactants and products apart)

CC=[C:1]=C(F)[P:2]1C[CH2:3]1 → C/C=[C:1]1/C(F)=[P:2]C[CH2:3]1 ([1,3] shift of a group): broken P2-C3; formed C1-C3; ΔE = -35.7 ± 0.6 kcal/mol   activation energy 47.0 ± 0.6 kcal/mol

CC=[C:1]=C(F)[P:2]1[CH2:3][CH2:4]1 → C/C=[CH:1]/C(F)=[P:2]\[CH:4]=[CH2:3] (rearrangement): broken P2-C3, C4-H5; formed C1-H5; ΔE = -14.2 ± 0.6 kcal/mol   activation energy 53.2 ± 0.6 kcal/mol

C[CH:1]=C=C(F)[P:2]1C[CH2:3]1 → C[C:1]#C/C(F)=[P:2]\C[CH3:3] (rearrangement): broken C1-H4, P2-C3; formed C3-H4; ΔE = -1.6 ± 0.6 kcal/mol   activation energy 58.7 ± 2.1 kcal/mol

CC=C=C(F)[P:1]1[CH2:2][CH2:3]1 → CC=C=C(F)/[P:1]=[CH:2]/[CH3:3] (rearrangement): broken P1-C3, C2-H4; formed C3-H4; ΔE = 0.9 ± 0.6 kcal/mol   activation energy 63.0 ± 0.6 kcal/mol

C(=C[CH3:1])=[C:2](P1CC1)[F:3] → C(C=[CH2:1])#[C:2]P1CC1.[FH:3] (loss of hydrogen fluoride): broken C1-H4, C2-F3; formed F3-H4; ΔE = 5.3 ± 0.6 kcal/mol   activation energy 63.9 ± 0.8 kcal/mol

C[CH:1]=C=C(F)[P:2]1C[CH2:3]1 → C[C:1]#C/C(F)=[P:2]/C[CH3:3] (rearrangement): broken C1-H4, P2-C3; formed C3-H4; ΔE = -1.4 ± 0.6 kcal/mol   activation energy 72.4 ± 0.6 kcal/mol

Fc1c[cH:1][cH:2]o1.O[BH2:3] → O[BH:3][CH:1]1C=C(F)O[CH2:2]1 (addition): broken B3-H4; formed C1-B3, C2-H4; ΔE = -17.5 ± 0.6 kcal/mol   activation energy 26.0 ± 0.6 kcal/mol

F[c:2]1occ[cH:1]1.O[BH2:3] → O[BH:3][C:2]1(F)OC=C[CH2:1]1 (addition): broken B3-H4; formed C1-H4, C2-B3; ΔE = -24.1 ± 0.6 kcal/mol   activation energy 28.7 ± 0.6 kcal/mol

F[c:1]1cc[cH:2]o1.O[BH2:3] → O[BH:3][C:1]1(F)C=C[CH2:2]O1 (addition): broken B3-H4; formed C1-B3, C2-H4; ΔE = -22.0 ± 0.6 kcal/mol   activation energy 32.8 ± 0.6 kcal/mol

B[OH:3].F[c:1]1cc[cH:2]o1 → B[O:3][C:1]1(F)C=C[CH2:2]O1 (addition): broken O3-H4; formed C1-O3, C2-H4; ΔE = -12.0 ± 0.6 kcal/mol   activation energy 47.3 ± 0.6 kcal/mol

B[OH:3].F[c:2]1occ[cH:1]1 → B[O:3][C:2]1(F)OC=C[CH2:1]1 (addition): broken O3-H4; formed C1-H4, C2-O3; ΔE = -13.2 ± 0.6 kcal/mol   activation energy 50.9 ± 0.6 kcal/mol

O[BH2:3].c1co[c:1]([F:2])c1 → O[BH:3][F:2].c1co[cH:1]c1 (exchange): broken C1-F2, B3-H4; formed C1-H4, F2-B3; ΔE = -57.3 ± 0.6 kcal/mol   activation energy 51.1 ± 0.6 kcal/mol

Clc1ccc(-c2occ[cH:1]2)[cH:2]c1.c1c[cH:3][cH:4]o1 → ClC1=C[C@H:2]2C(=C3OC=C[C@H:1]3[C@@H:3]3C=CO[C@H:4]23)C=C1 ([4+2] cycloaddition): formed C1-C3, C2-C4; ΔE = 16.9 ± 1.2 kcal/mol   activation energy 44.1 ± 1.3 kcal/mol

Clc1ccc(-[c:1]2cc[cH:2]o2)cc1.c1c[cH:3]co1 → Clc1ccc([C@H:1]2C=C[C@H:2]([c:3]3ccoc3)O2)cc1 (addition): broken C3-H4; formed C1-H4, C2-C3; ΔE = -0.2 ± 1.2 kcal/mol   activation energy 56.2 ± 1.2 kcal/mol

Clc1c[cH:2]c(-c2ccco2)c[cH:1]1.c1c[cH:3]co1 → ClC1=C[CH2:2]C(c2ccco2)=C[CH:1]1[c:3]1ccoc1 (addition): broken C3-H4; formed C1-C3, C2-H4; ΔE = 7.4 ± 1.2 kcal/mol   activation energy 64.2 ± 1.2 kcal/mol